Ring opening: 10 computed examples (electronic energies, gas phase; from a machine-learned potential)

(barrier; eV)
CCC12SN1N=C2Br>>CCc1snnc1Br  1.53 ± 0.09
CC1=CC(Br)(C(C)C)C1>>C=C(C)/C=C(/Br)C(C)C  1.59 ± 0.03
CCC(CC)=C1N=NC1OC>>CCC(=C=N/N=C/OC)CC  1.41 ± 0.03
CC1NC(O)=C(C#N)O1>>C/C=[O+]\[C-](C#N)C(=N)O  1.83 ± 0.03
COC1C=CC1=C=O>>CO/C=C/C=C=C=O  0.98 ± 0.02
CC1(CNCO)OC1=C=N>>C/C(CNCO)=C(/[O-])C#[NH+]  1.10 ± 0.09
CC1=C([SiH3])C(Cl)SN1>>CC(=[NH+]\[S-])/C([SiH3])=C/Cl  2.34 ± 0.09
CO[C@]1(O)C=C[C@@H]1ON>>CO/C(O)=C\C=C\ON  1.34 ± 0.03
O=C(F)N1C(O)=C2CN21>>O=C(F)/N=C(\O)C1=NC1  0.39 ± 0.03
CCN(O)C1=CC1>>C=C[C]N(O)CC  1.39 ± 0.02